Calculated reaction path (gas phase, electronic energies; from a machine-learned potential, ±0.7 kcal/mol)

CCN(CCBr)C(C)OC → C=O.CCN(CC)CCBr (loss of formaldehyde)

26
reactant, positions in Å
C 1.99 1.51 0.91
C 0.84 1.24 -0.04
N -0.05 0.17 0.44
C -1.41 0.64 0.69
C -1.43 1.47 1.95
Br -3.24 2.11 2.30
C -0.03 -1.03 -0.35
C 1.35 -1.65 -0.40
O -0.50 -0.73 -1.66
C -0.99 -1.86 -2.36
H 2.60 0.61 1.03
H 1.62 1.79 1.90
H 2.62 2.31 0.54
H 1.21 0.99 -1.03
H 0.25 2.15 -0.17
H -2.05 -0.23 0.83
H -1.82 1.21 -0.15
H -1.13 0.89 2.82
H -0.82 2.36 1.88
H -0.73 -1.73 0.11
H 1.70 -1.88 0.61
H 1.33 -2.58 -0.97
H 2.06 -0.98 -0.88
H -1.77 -2.37 -1.78
H -1.41 -1.50 -3.29
H -0.20 -2.58 -2.58

26
transition state, 59.4 kcal/mol above the reactant
C 1.91 1.39 0.99
C 0.86 1.13 -0.08
N -0.09 0.08 0.33
C -1.47 0.50 0.60
C -1.54 1.36 1.85
Br -3.38 1.88 2.15
C 0.19 -1.17 0.24
C 1.46 -1.75 -0.21
O -0.17 -0.19 -2.18
C -0.91 -1.28 -2.49
H 2.50 0.50 1.20
H 1.46 1.72 1.93
H 2.58 2.16 0.64
H 1.24 0.80 -1.04
H 0.26 2.02 -0.26
H -2.09 -0.39 0.71
H -1.80 1.04 -0.29
H -1.22 0.82 2.73
H -0.97 2.28 1.75
H -0.62 -1.84 0.50
H 1.87 -2.38 0.58
H 1.22 -2.38 -1.07
H 2.19 -1.01 -0.52
H -1.47 -1.72 -1.61
H -1.70 -1.10 -3.25
H -0.32 -2.14 -2.88

26
product, 13.3 kcal/mol relative to the reactant
C 2.03 1.20 1.11
C 0.96 0.82 0.11
N 0.07 -0.25 0.61
C -1.33 0.15 0.59
C -1.59 1.11 1.73
Br -3.44 1.71 1.68
C 0.29 -1.52 -0.07
C 1.67 -2.08 0.18
O -0.86 0.81 -2.83
C -1.77 0.22 -3.34
H 2.64 0.33 1.38
H 1.57 1.58 2.02
H 2.68 1.97 0.70
H 1.41 0.50 -0.84
H 0.35 1.69 -0.14
H -1.95 -0.74 0.73
H -1.62 0.62 -0.36
H -1.44 0.64 2.70
H -0.99 2.01 1.66
H -0.46 -2.22 0.31
H 1.86 -2.16 1.25
H 1.77 -3.07 -0.27
H 2.45 -1.45 -0.25
H 0.12 -1.43 -1.15
H -2.58 -0.23 -2.75
H -1.84 0.11 -4.44

Changing bonds at start, saddle and product (Å; atoms numbered as listed): C7–O9 1.43, 2.63, 3.79; C10–H24 1.09, 1.14, 3.33; C7–H24 2.63, 2.54, 1.10